Calculated relative energies of isomers, kcal/mol (electronic energies, gas phase; best shapes found; from a machine-learned potential, ±0.5 kcal/mol)

isomer,energy
C=C1CNCC1O,0.0
C=NC/C(C)=C\O,5.7
C=NC/C(C)=C/O,9.1
CC1CN1CC=O,15.8
C[C@@]12CN1C[C@@H]2O,24.6

---

isomer,energy
O=CN1BC=NC1C(O)(F)F,0.0
O=COC(F)(F)C1N=CBN1,1.9
O[C@@H]1OC(F)(F)[C@@H]2N=CBN12,7.4
O[C@@H]1OC(F)(F)[C@@H]2[NH+]=C=[BH-]N12,53.6

---

isomer,energy
CC(C#N)CCN,0.0
C/C=N\C=C/CN,25.1
CC1N=C1CCN,37.0

---

isomer,energy
C/C=N/N=C(\C)CN,0.0
C=C(CN)/N=N/CC,12.5
C/C(CN)=N\N1CC1,23.4

---

isomer,energy
C=C(BC)CC,0.0
C=CCCBC,4.9
CBC1CCC1,9.9
CCC1CB1C,13.3

---

isomer,energy
CO[C@@H]1NCO[C@H]1C,0.0
C=N[C@@H](OC)[C@H](C)O,8.9
CCOC/N=C\OC,12.1
CO/C=C(\C)OCN,17.3